Calculated barriers (gas phase, electronic energies; closed-shell steps only; from a machine-learned potential, ±0.5 kcal/mol)

{
  "reactant": "CCC(C)CC(C)(C)F",
  "reactions_kcal_mol": [
    {
      "product": "CCC(C)C=C(C)C.F",
      "barrier": 58.1,
      "type": "loss of hydrogen fluoride"
    },
    {
      "product": "C=C(C)CC(C)CC.F",
      "barrier": 58.4,
      "type": "loss of hydrogen fluoride"
    }
  ]
}
{
  "reactant": "O=C=C1[C@@H](O)[C@]12CS2",
  "reactions_kcal_mol": [
    {
      "product": "O=C=C=C1CSC1O",
      "barrier": 24.3
    }
  ]
}
{
  "reactant": "C=C(S)C1=CCO1",
  "reactions_kcal_mol": [
    {
      "product": "C=CC(=O)C(=C)S",
      "barrier": 27.3,
      "type": "ring opening"
    },
    {
      "product": "C=C([S-])C1=[O+]CC1",
      "barrier": 40.0,
      "type": "[1,4] hydrogen shift"
    },
    {
      "product": "SC1=C2OCC2C1",
      "barrier": 59.1,
      "type": "ring closure (ring of 4)"
    },
    {
      "product": "C/C(S)=C1/C=CO1",
      "barrier": 74.4,
      "type": "[1,5] hydrogen shift"
    }
  ]
}